Easiest reactions found, calculated (gas phase, electronic energies; reactants and products apart; closed-shell steps only)

CCNCC(C)=O
* CCN/C=C(\C)O, activation energy 283 ± 2 kJ/mol, energy change 47 ± 2 kJ/mol
* C=C(O)CNCC, activation energy 295 ± 2 kJ/mol, energy change 40 ± 2 kJ/mol
* C=C.CC(=O)CN, activation energy 299 ± 2 kJ/mol, energy change 85 ± 2 kJ/mol
* C.C=NCC.[C-]#[O+], activation energy 349 ± 2 kJ/mol, energy change 95 ± 2 kJ/mol
CNCSS.N=COC=O
* CN(C=O)CSS.N=CO, activation energy 110 ± 3 kJ/mol, energy change -49 ± 3 kJ/mol
* CNCSSC(O)OC=N, activation energy 180 ± 3 kJ/mol, energy change -11 ± 3 kJ/mol
C[C@@]1(O)O[C@@H]([SiH3])[C@@]1(C)Br
* CC(=O)[C@](C)(Br)[C@@H](O)[SiH3], activation energy 164 ± 3 kJ/mol, energy change -49 ± 3 kJ/mol
* C[C@H]1[C@](C)(O)O[C@@]1([SiH3])Br, activation energy 255 ± 3 kJ/mol, energy change -16 ± 3 kJ/mol
C=CC1C=CC1=C
* C=C=C/C=C/C=C, activation energy 145 ± 1 kJ/mol, energy change -12 ± 1 kJ/mol
* C=C=C/C=C\C=C, activation energy 180 ± 1 kJ/mol, energy change -7 ± 1 kJ/mol
* C1=C2CC[C@@H]3[C@H]1[C@H]23, activation energy 259 ± 1 kJ/mol, energy change 118 ± 1 kJ/mol
* C=CC1=C[C@@H]2C[C@H]12, activation energy 302 ± 8 kJ/mol, energy change 53 ± 1 kJ/mol
* C[C@]12C=C[C@H]1C=C2, activation energy 307 ± 8 kJ/mol, energy change 45 ± 1 kJ/mol
* C=CC1=C(C)C=C1, activation energy 343 ± 1 kJ/mol, energy change 109 ± 1 kJ/mol
* C=CCC1=CC=C1, activation energy 347 ± 9 kJ/mol, energy change 150 ± 1 kJ/mol
C=CNSC(S)CN
* C/C=N/SC(S)CN, activation energy 132 ± 2 kJ/mol, energy change -31 ± 2 kJ/mol
* CC=N.NCC(=S)S, activation energy 166 ± 2 kJ/mol, energy change 5 ± 2 kJ/mol
* C=CNS.NCC=S, activation energy 193 ± 2 kJ/mol, energy change 107 ± 2 kJ/mol
* C=CNSC=S.CN, activation energy 328 ± 2 kJ/mol, energy change 76 ± 2 kJ/mol
C=C(C)C(C)(F)SP
* CC(C)=C(C)F.P=S, activation energy 105 ± 2 kJ/mol, energy change 64 ± 2 kJ/mol
* C[C@@H]1CPS[C@@]1(C)F, activation energy 219 ± 2 kJ/mol, energy change -102 ± 2 kJ/mol
* C=C(C)C(C)=S.FP, activation energy 225 ± 2 kJ/mol, energy change 46 ± 2 kJ/mol
* C=C(C)C(=C)SP.F, activation energy 250 ± 2 kJ/mol, energy change 56 ± 2 kJ/mol
* CC1(C)CC1(F)SP, activation energy 339 ± 9 kJ/mol, energy change 41 ± 2 kJ/mol